Loss of hydrogen sulfide, calculated barrier and reaction energy (gas phase, no zero-point energy; products apart; closed-shell steps only)

(barrier, reaction energy; kJ/mol)
CO[SiH2][C@@H]([SiH3])[C@@H](C)S>>C=CC([SiH3])[SiH2]OC.S  264 ± 2  +84 ± 2
CC(S)CC=O>>C=CCC=O.S  299 ± 2  +96 ± 2
C/C=C(\C)CC(N)S>>C/C=C(\C)CC=N.S  163 ± 2  +69 ± 2
CO[C@@](C)(S)[C@H](CN)CN=S>>C=C(OC)C(CN)CN=S.S  208 ± 9  +71 ± 9
C=CCC(O)(S)CO>>C=CCC(=O)CO.S  200 ± 2  +40 ± 2
CC(O)(S)/C(N)=N/P>>CC(=O)/C(N)=N/P.S  198 ± 2  +35 ± 2
C/C=C(/CC)C(O)S>>C/C=C(\C=O)CC.S  163 ± 2  +30 ± 2
C/C=C(/CC)C(O)S>>C=C/C(=C\O)CC.S  214 ± 2  +68 ± 2
C=C([C@@H](O)S)[C@@H](C)CCl>>C=C(C=O)C(C)CCl.S  187 ± 3  +33 ± 3
C/C=C/C(O)(S)OC(C)(C)C>>C/C=C/C(=O)OC(C)(C)C.S  95 ± 3  -56 ± 3
C[C@@H](S)[C@H](O)CN>>C=CC(O)CN.S  295 ± 2  +99 ± 2
CCCC1(S)CCO1>>CC/C=C1/CCO1.S  221 ± 3  +83 ± 2